Computed reactant, transition state and product (electronic energies, gas phase; ±0.5 kcal/mol)

C[C@@]1(O)[C@H]2CCN21 → CC(=O)C1CCN1

Start (Å)
C -1.2 0.4 -1.2
C -0.0 -0.5 -0.8
O 0.2 -1.5 -1.8
C 1.1 -0.1 -0.0
C 0.8 0.9 1.1
C -0.3 -0.1 1.5
N 0.1 -1.1 0.5
H -1.3 1.2 -0.6
H -2.1 -0.2 -1.3
H -0.9 0.8 -2.2
H 0.4 -2.3 -1.4
H 2.1 -0.4 -0.3
H 0.5 1.9 0.7
H 1.6 1.0 1.8
H -1.3 0.3 1.4
H -0.1 -0.5 2.5

Saddle point (Å), 39 kcal/mol above the start
C -1.1 0.5 -1.4
C 0.0 -0.4 -1.0
O 0.2 -1.5 -1.8
C 1.1 -0.1 -0.1
C 0.8 0.8 1.1
C -0.3 -0.2 1.5
N 0.0 -1.1 0.4
H -1.3 1.3 -0.7
H -2.0 -0.1 -1.6
H -0.9 1.0 -2.4
H 0.1 -2.0 -0.4
H 2.1 -0.4 -0.3
H 0.4 1.8 0.8
H 1.6 0.9 1.8
H -1.3 0.0 1.6
H 0.0 -0.7 2.5

Product (Å), -21 kcal/mol from the start
C -1.2 0.2 -1.8
C 0.3 -0.0 -1.5
O 1.1 0.1 -2.3
C 0.6 -0.4 -0.1
C 0.8 0.8 0.9
C 0.0 -0.1 1.9
N -0.5 -0.9 0.8
H -1.6 0.9 -1.1
H -1.7 -0.7 -1.8
H -1.3 0.7 -2.8
H -0.5 -1.9 0.9
H 1.5 -1.0 -0.1
H 0.2 1.6 0.6
H 1.8 1.1 1.1
H -0.7 0.3 2.5
H 0.7 -0.7 2.6

Changing bonds at start, saddle and product (Å; atoms numbered as listed): C2–N7 1.46, 1.56, 2.55; O3–H11 0.96, 1.40, 4.14; N7–H11 2.20, 1.21, 1.01


C/C=C/C(N)(O)Br → Br.C/C=C/C(N)=O (loss of hydrogen bromide)

Start (Å)
C -0.7 -2.3 0.7
C -0.4 -0.8 0.7
C 0.1 -0.2 -0.3
C 0.3 1.3 -0.3
N -0.3 2.0 -1.3
O 0.1 1.9 0.9
Br 2.4 1.4 -0.6
H -0.1 -2.8 1.5
H -1.7 -2.5 0.8
H -0.3 -2.8 -0.2
H -0.8 -0.3 1.6
H 0.4 -0.7 -1.2
H -0.1 2.9 -1.4
H -0.2 1.5 -2.2
H 0.7 1.6 1.5

Saddle point (Å), 4 kcal/mol above the start
C -0.6 -2.3 0.7
C -0.5 -0.9 0.7
C -0.1 -0.1 -0.4
C -0.0 1.3 -0.3
N -0.2 2.0 -1.4
O -0.1 2.0 0.8
Br 2.7 1.2 0.1
H 0.2 -2.7 1.4
H -1.5 -2.7 1.1
H -0.4 -2.8 -0.3
H -0.7 -0.3 1.6
H 0.2 -0.6 -1.3
H -0.1 3.0 -1.4
H -0.2 1.5 -2.3
H 0.8 1.8 1.2

Product (Å), -13 kcal/mol from the start
C -0.2 -2.3 0.5
C -0.2 -0.8 0.5
C -0.4 -0.1 -0.6
C -0.3 1.4 -0.5
N -0.7 2.0 -1.6
O 0.0 2.0 0.5
Br 2.6 1.1 2.2
H 0.8 -2.7 0.9
H -1.0 -2.7 1.2
H -0.4 -2.7 -0.4
H -0.0 -0.3 1.5
H -0.5 -0.6 -1.5
H -0.7 3.0 -1.6
H -1.1 1.5 -2.4
H 1.4 1.6 1.5

Changing bonds at start, saddle and product (Å; atoms numbered as listed): C4–Br7 2.14, 2.71, 4.00; O6–H15 0.96, 0.98, 1.76; Br7–H15 2.73, 2.31, 1.45